Calculated reaction energies (gas phase, no zero-point energy; products apart; closed-shell steps only; ±2 kJ/mol)

reactant: CN(C=O)OC(O)=S
product: C/[N+]([O-])=C/O.O=C=S
reaction energy: -23 kJ/mol

reactant: CN(C=O)OC(O)=S
product: CN(C=O)OC(=O)S
reaction energy: -36 kJ/mol

reactant: CN(C=O)OC(O)=S
product: C=NC=O.O=C(O)S
reaction energy: -98 kJ/mol

reactant: CN(C=O)OC(O)=S
product: CN(C=O)SC(=O)O
reaction energy: -191 kJ/mol

reactant: COC[C@H](P)[C@@H](C)[C@@H](P)NO
product: COC[C@H](P)[C@@H](C)C(=N)P.O
reaction energy: -124 kJ/mol

reactant: COC[C@H](P)[C@@H](C)[C@@H](P)NO
product: CCC(P)COC.O/N=C\P
reaction energy: 38 kJ/mol

reactant: C[C@H]1[C@H](C)CCC[C@H]1S
product: C[C@@H]1C=CCC[C@H]1C.S
reaction energy: 84 kJ/mol

reactant: C[C@H]1[C@H](C)CCC[C@H]1S
product: CCC(C)CCCC=S
reaction energy: 91 kJ/mol

reactant: C[C@H]1[C@H](C)CCC[C@H]1S
product: CCC[C@@H](C)[C@H](C)C=S
reaction energy: 86 kJ/mol

reactant: CC/C(CNS)=N\[SiH2]C
product: CC/C(CN[S-])=[NH+]\[SiH2]C
reaction energy: 68 kJ/mol

reactant: CB1NCC12CP2C
product: C=C1CNB(C)P1C
reaction energy: -82 kJ/mol

reactant: CB1NCC12CP2C
product: C=[NH+]/[B-](C)=C1/CP1C
reaction energy: 143 kJ/mol

reactant: CB1NCC12CP2C
product: C/P=C/C1CNB1C
reaction energy: 17 kJ/mol

reactant: CB1NCC12CP2C
product: C[BH-]1[NH+]=CC12CP2C
reaction energy: 102 kJ/mol

reactant: CB1NCC12CP2C
product: CBC1(C=N)CP1C
reaction energy: 98 kJ/mol

reactant: CB1NCC12CP2C
product: C=BNCC1CP1C
reaction energy: 118 kJ/mol

reactant: CB1NCC12CP2C
product: CB=NCC1CP1C
reaction energy: 12 kJ/mol

reactant: CCC(C)SC(N)=S
product: CCC(C)SC(=N)S
reaction energy: 51 kJ/mol

reactant: CCC(C)SC(N)=S
product: C/C=C/C.NC(=S)S
reaction energy: 106 kJ/mol

reactant: CCC(C)SC(N)=S
product: C=CCC.NC(=S)S
reaction energy: 116 kJ/mol

reactant: CCC(C)SC(N)=S
product: CCC(C)S.N=C=S
reaction energy: 80 kJ/mol

reactant: CCC(C)SC(N)=S
product: CCCCSC(N)=S
reaction energy: 4 kJ/mol

reactant: CC/C(C=O)=N/NC
product: CCC(=C/O)/N=N/C
reaction energy: 19 kJ/mol

reactant: OC(CC=S)N1CC1
product: C=CS.O=CN1CC1
reaction energy: 42 kJ/mol

reactant: OC(CC=S)N1CC1
product: C1CN1.O=CCC=S
reaction energy: 73 kJ/mol

reactant: OC(CC=S)N1CC1
product: S[C@H]1C[C@@H](N2CC2)O1
reaction energy: 37 kJ/mol

reactant: OC(CC=S)N1CC1
product: O[C@H]1C[C@H](S)[C@@H]2CN12
reaction energy: -56 kJ/mol

reactant: OC(CC=S)N1CC1
product: OC(/C=C\S)N1CC1
reaction energy: 5 kJ/mol

reactant: OC(CC=S)N1CC1
product: OCC/N=C\CC=S
reaction energy: -38 kJ/mol

reactant: OC(CC=S)N1CC1
product: C1CC(N2CC2)OS1
reaction energy: 7 kJ/mol

reactant: C=C(C)C(=O)OC(=C=O)ON
product: CC(=C=O)CC(=O)C(=O)ON
reaction energy: -123 kJ/mol

reactant: CC(C)C1=C([C@H](C)F)[C@]1(S)Cl
product: CC(C)/C=C(/C(=S)Cl)C(C)F
reaction energy: -118 kJ/mol

reactant: CC(C)C1=C([C@H](C)F)[C@]1(S)Cl
product: C/C(F)=C1C(Cl)=C/1C(C)C.S
reaction energy: 143 kJ/mol

reactant: N#CC1=C(Cl)C2CN2C1
product: C=[N+]1[CH-]C(Cl)=C(C#N)C1
reaction energy: 45 kJ/mol

reactant: N#CC1=C(Cl)C2CN2C1
product: N#CC1C=NCC=C1Cl
reaction energy: -66 kJ/mol

reactant: N#CC1=C(Cl)C2CN2C1
product: N#CC1=CNCC=C1Cl
reaction energy: -90 kJ/mol

reactant: N#CC1=C(Cl)C2CN2C1
product: N#CC1CN=CC=C1Cl
reaction energy: -74 kJ/mol

reactant: CC[C@H](C)[C@](C)(CN)C(O)O
product: CC[C@H](C)[C@@](C)(C=O)CN.O
reaction energy: 35 kJ/mol

reactant: CC[C@H](C)[C@](C)(CN)C(O)O
product: CC[C@H](C)[C@H](C)CN.O=CO
reaction energy: 2 kJ/mol

reactant: CC[C@H](C)[C@](C)(CN)C(O)O
product: C=N.CC[C@H](C)[C@@H](C)C(O)O
reaction energy: 90 kJ/mol